Computed reactions, easiest found (gas phase, no zero-point energy; products apart; ±2 kJ/mol)

Reactions of C=CN(C)SC(C)O
→ C/C=[N+](\C)[S-].CC=O: barrier 168 kJ/mol   ΔE 69 kJ/mol  (loss of acetaldehyde)
→ C/C=N\C.CC(O)=S: barrier 191 kJ/mol   ΔE -15 kJ/mol
→ C=CN(C)S.CC=O: barrier 225 kJ/mol   ΔE 70 kJ/mol  (loss of acetaldehyde)
→ C=CNC.CC(O)=S: barrier 273 kJ/mol   ΔE -11 kJ/mol
→ C/N=C\CO.CC=S: barrier 325 kJ/mol   ΔE 82 kJ/mol
→ C=CSN(C)C=C.O: barrier 329 kJ/mol   ΔE 73 kJ/mol  (loss of water)